Computed activation energies (gas phase, no zero-point energy; from a machine-learned potential, ±0.02 eV)

CCN(C=O)CCN
- CCN1CCNC1O: barrier 2.15 eV
- CCNCCNC=O: barrier 2.72 eV
- C=C.NCC/N=C/O: barrier 2.82 eV
- C=CN(C=O)CC.N: barrier 2.95 eV
- C=CN.CC/N=C\O: barrier 3.41 eV
- CCNCCN.[C-]#[O+]: barrier 3.74 eV
- C=C.NCCNC=O: barrier 3.85 eV
- CCN(C=O)C(C)N: barrier 4.01 eV
- C=N.CCN(C)C=O: barrier 4.59 eV